[1,2] shift of a group, calculated (gas phase, electronic energies; closed-shell steps only; machine-learned potential)

barrier, reaction energy in kJ/mol
- CC1(Cl)[C]N=CC1 → CC1=C(Cl)N=CC1: 30 ± 9, -291 ± 9
- O=[N+]([O-])CC(O)CO → O=NOCC(O)CO: 266 ± 3, +7 ± 2
- O=C([O-])CC(=O)[N+](=O)[O-] → O=NOC(=O)CC(=O)[O-]: 104 ± 3, -20 ± 3
- CC(C)(C)C=[OH+] → C[C+](C)C(C)O: 50 ± 1, +40 ± 1
- CP(C)C[C@@H](O)[C@H](O)[N+](=O)[O-] → CP(C)C[C@@H](O)[C@H](O)ON=O: 238 ± 3, -5 ± 3
- B[C@@](NC)(OC)[C@H](C)N=O → CN/C([BH2-]C(C)N=O)=[O+]/C: 20 ± 3, -145 ± 3
- C[C@@H](O)[C@@H](O)[N+](=O)[O-] → C[C@@H](O)[C@@H](O)ON=O: 234 ± 2, -5 ± 2
- CPC(N)F → C[PH](F)=CN: 149 ± 2, +21 ± 2
- ClC#CC1CSO1 → O=S1CC1C#CCl: 154 ± 9, -31 ± 2
- N#CC=[OH+] → [C-]#[N+]C=[OH+]: 215 ± 1, +37 ± 1